[R]C(CC=C)=NO: computed barriers against R (gas phase, no zero-point energy; lowest routes found; from a machine-learned potential, ±0.6 kcal/mol)

R = dihydroxyboryl: C=CC/C(=N\O)B(O)O → C[C@H]1C[C@]1(N=O)B(O)O

barrier, kcal/mol
C=CC/C(=N\O)B(O)O → C[C@H]1C[C@]1(N=O)B(O)O: 40.6
C=CC/C(=N\O)C(C)=O → CC(=O)[C@]1(N=O)C[C@H]1C: 40.8
C=CC/C(C=O)=N\O → C[C@H]1C[C@@]1(C=O)N=O: 41.2
C=CC/C(=N\O)C(F)F → C[C@H]1C[C@]1(N=O)C(F)F: 42.7
C=CC/C([SiH3])=N\O → C[C@H]1C[C@@]1([SiH3])N=O: 42.7
C=CC/C(CN)=N\O → C[C@H]1C[C@@]1(CN)N=O: 43.8
C=CC/C(CCO)=N\O → C[C@H]1C[C@@]1(CCO)N=O: 43.8
C=CC/C(=N\O)c1ccc(F)cc1 → C[C@H]1C[C@]1(N=O)c1ccc(F)cc1: 43.8
C=CC/C(CF)=N\O → C[C@H]1C[C@@]1(CF)N=O: 43.9
C=CC/C(=N\O)C(C)C → CC(C)[C@]1(N=O)C[C@H]1C: 44.0
C=CC/C(CC(C)=O)=N\O → CC(=O)C[C@]1(N=O)C[C@H]1C: 44.2
C=CC/C(=N\O)C1CC1 → C[C@H]1C[C@]1(N=O)C1CC1: 44.2
C=CC/C(=N\O)OC(F)(F)F → C[C@H]1C[C@]1(N=O)OC(F)(F)F: 44.4
C=CC/C(COC)=N\O → COC[C@]1(N=O)C[C@H]1C: 44.4
C=CC/C(S)=N\O → C[C@H]1C[C@@]1(S)N=O: 44.7
C=CC/C(=N\O)OC → CO[C@]1(N=O)C[C@H]1C: 44.8
C=CC/C(=N\O)C(C)(C)C → C[C@H]1C[C@]1(N=O)C(C)(C)C: 45.0
C=CC/C(N)=N\O → C[C@H]1C[C@@]1(N)N=O: 45.7
C=CC/C(=N\O)P(C)C → C[C@H]1C[C@]1(N=O)P(C)C: 46.2
C=CC/C(=N\O)NC(C)=O → CC(=O)N[C@]1(N=O)C[C@H]1C: 46.7
C=CC/C(=N\O)N(C)C → C[C@H]1C[C@]1(N=O)N(C)C: 46.9